Lowest calculated barriers found (electronic energies, gas phase; products apart; closed-shell steps only; machine-learned potential)

product, reaction energy, barrier (kcal/mol)

C#CNN(C)CNC
C=C=N.C=NCNC	-19.2 ± 0.6	34.3 ± 0.6
C/N=C\NC.C=C=N	-25.0 ± 0.6	43.5 ± 0.6
CN1C[C]NN(C)C1	-5.4 ± 0.6	65.6 ± 2.1

* * *

CC1(Br)CONCC1=O
Br.C=C1CONCC1=O	21.5 ± 0.6	53.8 ± 0.7  (loss of hydrogen bromide)
Br.CC1=CONCC1=O	12.3 ± 0.7	53.9 ± 0.6  (loss of hydrogen bromide)
CC(Br)(C=O)C(=O)CN	-30.0 ± 0.7	60.6 ± 2.1
CC(Br)(CO)C(=O)C=N	-24.1 ± 0.7	64.7 ± 0.6
C[C@]1(Br)CON2C[C@]21O	22.8 ± 0.6	68.5 ± 0.6
CC1(Br)CONC=C1O	9.1 ± 0.6	72.9 ± 0.6  ([1,3] hydrogen shift)
C[C@]1(Br)CO[C@H](N)C1=O	-34.2 ± 0.6	86.9 ± 0.6

* * *

[C-](/[NH+]=C1/C=NN=N1)=C1/CO1
[C]1Nc2cnnn2C12CO2	-31.6 ± 0.7	20.7 ± 0.9  (ring closure (ring of 5))